Calculated reactions (gas phase, no zero-point energy; closed-shell steps only)

Start: C=C1CC[B-]2(CC)[OH+]N2C1

| product | barrier (kJ/mol) |
|---|---|
| C=C1C=[NH+][B-](O)(CC)CC1 | 90 ± 3 |
| C=C1CCN(B(O)CC)C1 | 116 ± 9 |

Start: C/C(O)=C(/[S-])C#[O+]

| product | barrier (kJ/mol) |
|---|---|
| CC(=O)C(S)=C=O | 10 ± 2 |
| CC(O)=C=S.[C-]#[O+] | 121 ± 2 |
| C=C(O)C(=S)C=O | 191 ± 9 |

Start: C[C@@H]1CN[C@@H](C=N)C1

| product | barrier (kJ/mol) |
|---|---|
| CC1CC=NC1.[CH]N | 242 ± 2 |
| CC1CN/C(=C/N)C1 | 315 ± 2 |
| C=N.CC1C=CNC1 | 351 ± 3 |
| C=NC(C=N)CCC | 443 ± 2 |
| C=N.CC1CC=NC1 | 443 ± 2 |

Start: CC(=C=N)C1SCC1=O

| product | barrier (kJ/mol) |
|---|---|
| CC1=CC2(CS2)OC1=N | 93 ± 3 |
| C/C(C#N)=C/C(=O)CS | 143 ± 3 |
| C/C(C#N)=C\C(=O)CS | 169 ± 3 |
| C/C(C=N)=C/C(=O)C=S | 210 ± 9 |
| C=C=O.CC(=C=N)C=S | 214 ± 3 |
| CC1=C2SCC2OC1=N | 221 ± 3 |
| CC1=CC(=O)SCC1=N | 255 ± 3 |
| C/C([C-]=N)=C1\[S+]2CC12O | 334 ± 3 |

Start: C[C@@H]1N[SiH2]N[C@@]1(C)N

| product | barrier (kJ/mol) |
|---|---|
| CC1=N[SiH2]NC1C.N | 224 ± 2 |
| CC(=N)C(C)N[SiH2]N | 246 ± 2 |

Start: C/C=C(\C)OON=C=O

| product | barrier (kJ/mol) |
|---|---|
| CC(=O)C(C)C(=O)N=O | 9 ± 3 |

Start: CCC#CC(C)F

| product | barrier (kJ/mol) |
|---|---|
| C=CC#CCC.F | 252 ± 2 |
| CC=C=C(F)CC | 260 ± 2 |
| CC=C=C=CC.F | 289 ± 2 |
| CCC1=C(F)C1C | 321 ± 9 |
| CC=C=C=C(C)F.[H][H] | 349 ± 2 |
| CC/C=C1/CC1F | 449 ± 2 |

Start: N=C1CCC1(S)[SiH2]O

| product | barrier (kJ/mol) |
|---|---|
| NC1=C(S[SiH2]O)CC1 | 71 ± 2 |
| CCC(=N)/C(S)=[SiH]/O | 236 ± 9 |
| N=C1CC=C1[SiH2]O.S | 281 ± 3 |
| N=C1CC[C@@H]1[Si@H](O)S | 281 ± 2 |
| CCC(=N)C(=S)[SiH2]O | 284 ± 2 |
| CCC(S)(C#N)[SiH2]O | 357 ± 2 |